Loss of dimethylamine, calculated (electronic energies, gas phase; products apart; closed-shell steps only)

(barrier, reaction energy; kcal/mol)
CN(C)[C@H](N)[C@@H](O)Cl → CNC.N=CC(O)Cl: 58.0 ± 0.6, +24.1 ± 0.6
COC(=O)[C@H]1C=CCC[C@H]1N(C)C → CNC.COC(=O)C1C=CCC=C1: 69.3 ± 0.9, +18.3 ± 0.9
CN(C)C1C=CCCC1 → C1=CCCC=C1.CNC: 51.0 ± 0.6, +17.0 ± 0.6
CNCC(O)[SiH3] → CNC.O=C[SiH3]: 96.7 ± 0.4, +23.0 ± 0.4